Easiest reactions found, calculated (gas phase, electronic energies; products apart; closed-shell steps only; from a machine-learned potential, ±0.7 kcal/mol)

reactant: CC(C)(O)N(CCN)CCO
product: CC(C)=O.NCCNCCO
reaction energy: +10.2 kcal/mol
barrier: 47.4 kcal/mol

reactant: CC(C)(O)N(CCN)CCO
product: [CH2-]C(C)(O)[NH+](CCN)CCO
reaction energy: +61.1 kcal/mol
barrier: 68.0 kcal/mol

reactant: CC(C)(O)N(CCN)CCO
product: C=CO.CC(C)(O)NCCN
reaction energy: +15.5 kcal/mol
barrier: 73.3 kcal/mol

reactant: CC(C)(O)N(CCN)CCO
product: C=CN(CCO)C(C)(C)O.N
reaction energy: +13.6 kcal/mol
barrier: 82.0 kcal/mol

reactant: CC(C)(O)N(CCN)CCO
product: C=O.CN(CCN)C(C)(C)O
reaction energy: +23.7 kcal/mol
barrier: 91.2 kcal/mol

reactant: CC(C)(O)N(CCN)CCO
product: C=N.CN(CCO)C(C)(C)O
reaction energy: +24.5 kcal/mol
barrier: 102.9 kcal/mol

---

reactant: CCC(NN)B(C)C
product: C/C=C/NN.CBC
reaction energy: +25.8 kcal/mol
barrier: 33.3 kcal/mol

reactant: CCC(NN)B(C)C
product: CCC(=N)B(C)C.N
reaction energy: -14.7 kcal/mol
barrier: 48.6 kcal/mol

---

reactant: CO/C(=C/N)C(C)C
product: C.C/C=C(/C=N)OC
reaction energy: +16.9 kcal/mol
barrier: 69.3 kcal/mol

reactant: CO/C(=C/N)C(C)C
product: COC(C=N)C(C)C
reaction energy: -1.7 kcal/mol
barrier: 72.9 kcal/mol

reactant: CO/C(=C/N)C(C)C
product: C.C/C=C(\C=N)OC
reaction energy: +13.2 kcal/mol
barrier: 75.5 kcal/mol

reactant: CO/C(=C/N)C(C)C
product: CC(C)C#CN.CO
reaction energy: +32.2 kcal/mol
barrier: 76.8 kcal/mol

reactant: CO/C(=C/N)C(C)C
product: CC(C)=C=CN.CO
reaction energy: +28.4 kcal/mol
barrier: 83.5 kcal/mol

---

reactant: CO[C@@](NF)(B(C)N)[C@@H](C)Cl
product: CB(N)F.COC(=N)C(C)Cl
reaction energy: -83.9 kcal/mol
barrier: 27.7 kcal/mol

reactant: CO[C@@](NF)(B(C)N)[C@@H](C)Cl
product: CO/C(=N/B(C)N)C(C)Cl.F
reaction energy: -66.2 kcal/mol
barrier: 28.1 kcal/mol

reactant: CO[C@@](NF)(B(C)N)[C@@H](C)Cl
product: CB(N)/C(=N/F)C(C)Cl.CO
reaction energy: +0.8 kcal/mol
barrier: 59.0 kcal/mol

reactant: CO[C@@](NF)(B(C)N)[C@@H](C)Cl
product: C=CC(NF)(OC)B(C)N.Cl
reaction energy: +18.5 kcal/mol
barrier: 60.8 kcal/mol

---

reactant: CC/C=C(\P)C#CC(=O)Br
product: CC/C=C1\PC1=C=C(O)Br
reaction energy: +29.5 kcal/mol
barrier: 53.1 kcal/mol

reactant: CC/C=C(\P)C#CC(=O)Br
product: CCCC(=P)C#CC(=O)Br
reaction energy: -1.3 kcal/mol
barrier: 66.0 kcal/mol

reactant: CC/C=C(\P)C#CC(=O)Br
product: O=C(Br)C=C=C(P)C1CC1
reaction energy: +0.6 kcal/mol
barrier: 76.2 kcal/mol

reactant: CC/C=C(\P)C#CC(=O)Br
product: CCC1=C(P)C1=C=C(O)Br
reaction energy: +43.9 kcal/mol
barrier: 83.8 kcal/mol

---

reactant: CC[C@@H](C)[C@@](N)(F)CN
product: CCC(C)C(=N)CN.F
reaction energy: +17.1 kcal/mol
barrier: 45.2 kcal/mol